[R]CBr with hydrogen cyanide: computed barriers for 5 substituents R (electronic energies, gas phase; relative to separate molecules; closed-shell steps only; lowest routes found)

R = chloro: C#N.ClCBr → ClC/N=C\Br

R,barrier / kcal/mol,reaction energy / kcal/mol
2-oxopropyl,45.8 ± 0.6,-6.3 ± 0.6
difluoromethyl,72.8 ± 0.6,-7.4 ± 0.5
oxiranyl,61.2 ± 0.5,-5.7 ± 0.5
H,72.8 ± 0.5,-6.1 ± 0.3
chloro,56.8 ± 0.3,-8.1 ± 0.3